Lowest calculated barriers found (gas phase, no zero-point energy; products apart; machine-learned potential)

reaction, barrier, reaction energy (kcal/mol)
C/C(=C\OF)[C@H]1CC[Si@H](C)O1 >> C[Si@H]1CC[C@H]([C@@](C)(F)C=O)O1  10.2 ± 2.1  -85.7 ± 0.8
C/C(=C\OF)[C@H]1CC[Si@H](C)O1 >> C=C(C=O)[C@H]1CC[Si@H](C)O1.F  11.1 ± 2.1  -74.1 ± 0.8